Isomers by computed energy, eV (gas phase, electronic energies; best shapes found; ±0.04 eV)

| isomer | energy |
|---|---|
| COc1ncccc1S(C)(=O)=O | 0.00 |
| COS(C)(=O)=C1C=CC=NC1=O | 1.53 |
| C=S(=O)(O)c1cccnc1OC | 2.03 |